Addition, calculated reaction energy and barrier (electronic energies, gas phase; relative to separate molecules; closed-shell steps only)

(reaction energy, barrier; kJ/mol)
- C=CC(=C)OC.[SiH3]C1CN1 → C/C=C(\C[SiH2]C1CN1)OC: -126 ± 3, 140 ± 3
- C#CCC1CN1.O=CO → O=CO/C=C/CC1CN1: -106 ± 3, 155 ± 3
- C=CN(C)C.OCC1CN1 → C[C@@H](OC[C@H]1CN1)N(C)C: -63 ± 3, 160 ± 3
- COC(=O)C1CN1.NO → CO[C@@](O)(ON)[C@H]1CN1: 5 ± 3, 164 ± 3
- CC(=O)O.c1csc(C2CN2)c1 → CC(=O)O[C@@]1([C@@H]2CN2)CC=CS1: 25 ± 4, 170 ± 4
- N=CC(N)S.O=C=C=C(O)O → N=CC(S)NC(O)=C=C(O)O: -5 ± 3, 172 ± 3
- CC(=O)C(C)C.FCC(=S)Cl → CC(C)C(C)OS/C(Cl)=C/F: 43 ± 3, 186 ± 3
- C=C(S)N=N.O=c1ncoo1 → N=NC(=S)CN1COOC1=O: -20 ± 3, 200 ± 3
- C=C(CN)NC.NCOC=O → C=C(CN)N(C)C(O)OCN: 19 ± 3, 206 ± 3
- C1=CCC=C1.CCC1CN1 → C[C@@H]([C@@H]1C=CCC1)[C@H]1CN1: -81 ± 3, 227 ± 9
- C=CC1CN1.C=CO → C=COCCC1CN1: -67 ± 2, 232 ± 2
- C=[N+]=[N-].CC(=O)OC1CN1 → C=NNC1(OC(C)=O)CN1: -89 ± 3, 247 ± 3
- C=CC(=C)C.COC(=O)C1CN1 → C/C=C(/C)C[C@@H]1N[C@H]1C(=O)OC: -101 ± 4, 248 ± 4
- O=C(O)C1CN1.c1ccoc1 → O/C(OC1CC=CO1)=C1/CN1: 161 ± 3, 280 ± 3
- CC(=O)O.FC(F)(F)OC1CN1 → CC(O)(O)C1(OC(F)(F)F)CN1: 6 ± 4, 323 ± 4